Isomers by computed energy, kJ/mol (electronic energies, gas phase; best shapes found; ±3 kJ/mol)

C=C(/C=C/CC#N)c1cccs1  0
C=C(/C=C\CC#N)c1cccs1  4
N#CCC1C=C(c2cccs2)C1  19
N#CC[C@@H]1CC2=C3C=C[C@@H](S3)[C@@H]21  338

CC([SiH2]N)C(N)=O  0
CC(N)([SiH3])C(N)=O  122
C/C(N)=C(/N)O[SiH3]  129
CC(N)([SiH3])C(=N)O  177